Easiest reactions found, calculated (gas phase, electronic energies; relative to separate molecules; from a machine-learned potential)

**C=N/C(C)=C\Br.O=c1nc(F)on1Cl**

| product | barrier (kcal/mol) | reaction energy (kcal/mol) | kind |
|---|---|---|---|
| C=[N+]=C(C)[C@H](Br)[C@@]1(F)N=C([O-])N(Cl)O1 | 18.5 ± 1.0 | +6.8 ± 1.0 | addition |
| CC1=NCN2C(=O)N(Cl)O[C@]2(F)[C@H]1Br | 27.4 ± 1.0 | -44.3 ± 1.0 | [4+2] cycloaddition |
| CC1=NCO[C@]2(N=C(F)ON2Cl)[C@@H]1Br | 30.4 ± 1.0 | -22.2 ± 1.0 | [4+2] cycloaddition |
| CC1=NC[C@]2(N=C(F)ON2Cl)O[C@@H]1Br | 40.4 ± 1.0 | -21.5 ± 1.0 | [4+2] cycloaddition |


**CC1=C(BS)C1.CNCSS**

| product | barrier (kcal/mol) | reaction energy (kcal/mol) | kind |
|---|---|---|---|
| C=C(C)/C(=[BH-]/S)[NH+](C)CSS | 29.9 ± 2.1 | -20.8 ± 0.8 |  |